Lowest calculated barriers found (gas phase, electronic energies; reactants and products apart; closed-shell steps only; machine-learned potential)

# CC(=N)/C(C)=C/N1OO1.N#CNOCO
  CC(=N)[C@H](C)[C@H](N=C=NOCO)N1OO1   ΔE -16.2 ± 1.1 kcal/mol, barrier 35.5 ± 1.1 kcal/mol
  CC(=N)/C(C)=C/N1OO1.N=C=NOCO   ΔE 5.2 ± 1.1 kcal/mol, barrier 64.8 ± 1.1 kcal/mol
# C/N=C\[C@]1(C)SC[C@]1(C)F
  C=C1CSC1(C)/C=N\C.F   ΔE 17.7 ± 0.7 kcal/mol, barrier 60.2 ± 0.7 kcal/mol
  C/N=C\C1(C)SC=C1C.F   ΔE 16.3 ± 0.7 kcal/mol, barrier 66.1 ± 0.7 kcal/mol
  C/N=C\C(C)=S.C=C(C)F   ΔE 25.2 ± 0.7 kcal/mol, barrier 67.3 ± 2.1 kcal/mol
  C=N/C=C(\C)SCC(C)F   ΔE 0.3 ± 0.7 kcal/mol, barrier 70.7 ± 0.7 kcal/mol
  C=C(F)CS/C(C)=C/NC   ΔE 5.3 ± 0.7 kcal/mol, barrier 70.8 ± 0.7 kcal/mol
  C.C=N/C=C1/SCC1(C)F   ΔE 15.6 ± 0.7 kcal/mol, barrier 78.6 ± 0.7 kcal/mol
# C/C(N)=C1\SCC=C1O
  CC(=N)C1SCC=C1O   ΔE 2.1 ± 0.6 kcal/mol, barrier 65.1 ± 0.6 kcal/mol
  CC(=N)C1=C(O)CCS1   ΔE 4.1 ± 0.6 kcal/mol, barrier 67.4 ± 0.6 kcal/mol
  C=C([NH3+])[C-]1SCC=C1O   ΔE 57.7 ± 0.7 kcal/mol, barrier 76.8 ± 0.6 kcal/mol
  C[C@H]1N[C@@]12SCC=C2O   ΔE 19.5 ± 0.6 kcal/mol, barrier 79.0 ± 2.1 kcal/mol
  C[C@]1([NH3+])C2=C([O-])[C@@H]1CS2   ΔE 76.8 ± 0.6 kcal/mol, barrier 97.3 ± 0.6 kcal/mol
# C=C(C)C(F)Br.CC1=NCC1
  C[C@H](C[C@]1(C)CC=N1)[C@H](F)Br   ΔE -23.2 ± 0.8 kcal/mol, barrier 32.7 ± 0.8 kcal/mol
  C=C(C[C@]1(C)CCN1)[C@H](F)Br   ΔE -13.1 ± 0.8 kcal/mol, barrier 33.5 ± 0.8 kcal/mol
  C[C@H](C[C@]1(C)CC=N1)[C@@H](F)Br   ΔE -22.8 ± 0.8 kcal/mol, barrier 35.4 ± 0.8 kcal/mol
  C/C(CC1(C)CCN1)=C(/F)Br   ΔE -15.3 ± 0.8 kcal/mol, barrier 36.6 ± 0.8 kcal/mol
  CC(C)([C@H](F)Br)[C@]1(C)CC=N1   ΔE -21.5 ± 0.8 kcal/mol, barrier 39.3 ± 0.8 kcal/mol
  CC1=CCN1C[C@H](C)[C@@H](F)Br   ΔE -11.8 ± 0.8 kcal/mol, barrier 41.3 ± 0.8 kcal/mol
  CC1=CCN1C(C)(C)C(F)Br   ΔE -11.6 ± 0.8 kcal/mol, barrier 42.4 ± 0.8 kcal/mol
# C=C=C=NC(F)(CC)CC
  C=C(F)[C]N=C(CC)CC   ΔE 8.4 ± 0.7 kcal/mol, barrier 55.2 ± 0.7 kcal/mol
  C=C.C=C=C/N=C(\F)CC   ΔE 16.5 ± 0.7 kcal/mol, barrier 55.6 ± 0.7 kcal/mol
  C=C=C=N/C(=C/C)CC.F   ΔE 18.1 ± 0.7 kcal/mol, barrier 65.9 ± 0.7 kcal/mol
  C=CC1=NC(F)(CC)CC1   ΔE -44.1 ± 0.7 kcal/mol, barrier 68.4 ± 0.7 kcal/mol
  CCC(CC)=NC#CCF   ΔE -1.6 ± 0.7 kcal/mol, barrier 69.7 ± 0.7 kcal/mol
  CC#CN1[C@H](C)[C@]1(F)CC   ΔE 11.2 ± 0.7 kcal/mol, barrier 79.5 ± 0.7 kcal/mol
# F[C@H]1C[C@@]1(F)SS
  FCCC(F)=S=S   ΔE -5.1 ± 0.5 kcal/mol, barrier 55.6 ± 0.5 kcal/mol
  C/C(F)=C(\F)SS   ΔE -11.0 ± 0.5 kcal/mol, barrier 66.0 ± 2.1 kcal/mol
  F.FC1C=C1SS   ΔE 24.0 ± 0.5 kcal/mol, barrier 68.6 ± 0.5 kcal/mol
  F.FC1(SS)C=C1   ΔE 27.8 ± 0.5 kcal/mol, barrier 77.2 ± 0.5 kcal/mol
  F.FC1=C(SS)C1   ΔE 37.5 ± 0.5 kcal/mol, barrier 77.9 ± 0.5 kcal/mol
# OCCC#CC#CC(O)CS
  C=S.OC=C=CC#CCCO   ΔE 31.4 ± 0.8 kcal/mol, barrier 51.8 ± 0.8 kcal/mol
  C=C=CC#CC(O)CS.C=O   ΔE 24.8 ± 0.8 kcal/mol, barrier 54.1 ± 0.8 kcal/mol
  OCCC#C/C=C1/SCC1O   ΔE -16.5 ± 0.8 kcal/mol, barrier 70.9 ± 0.8 kcal/mol
  C#CC#CCCO.O=CCS   ΔE 16.6 ± 0.8 kcal/mol, barrier 79.3 ± 0.8 kcal/mol
# O=C1OC=C=NC1=S
  C#CN=C=S.O=C=O   ΔE -53.4 ± 0.6 kcal/mol, barrier 24.0 ± 0.6 kcal/mol